[1,4] shift of a group, calculated (gas phase, electronic energies; closed-shell steps only; ±2 kJ/mol)

barrier, reaction energy in kJ/mol
- Nc1ccc(C(Cl)CC[O-])cc1 → Nc1ccc(OCC[CH-]Cl)cc1: 199, 135
- CC#C/C=C(/[O-])C#N → CC(=C=C[C-]=O)C#N: 201, 101
- CSCC(C)(N)[O-] → COC(C)(N)C[S-]: 210, -35
- CS(=O)CC(C)(N)[O-] → COC(C)(N)CS[O-]: 225, -3
- C=C(C)NN(C)CCl → CC/C(C)=[NH+]\[N-]CCl: 307, 30
- [O-]CCC(Cl)Cc1ccccc1 → Cl[CH-]CCOCc1ccccc1: 346, 166